Calculated start, saddle point and product (gas phase, electronic energies; ±0.5 kcal/mol)

CC(C)(C)[O+]1CC1CO → CC(C)(C)[O+]1CCC1O

Start (Å)
C 1.609 2.105 0.159
O 2.310 1.394 1.149
C 0.239 1.518 0.152
C -0.601 1.425 -1.040
O 0.172 0.242 -0.619
H 1.511 3.169 0.394
H 2.062 2.003 -0.830
H 3.172 1.794 1.284
H -0.248 1.433 1.112
H -1.668 1.318 -0.916
H -0.248 1.791 -1.991
C -1.490 -0.750 1.002
C -0.493 -1.072 -0.081
C -1.115 -1.660 -1.321
C 0.711 -1.824 0.423
H -1.996 -1.682 1.252
H -1.012 -0.390 1.909
H -2.262 -0.053 0.677
H -1.487 -2.653 -1.076
H -1.957 -1.067 -1.673
H -0.380 -1.761 -2.116
H 0.374 -2.769 0.846
H 1.405 -2.035 -0.388
H 1.225 -1.260 1.198

Saddle point (Å), 21 kcal/mol above the start
C 1.704 2.418 0.280
O 2.480 2.563 1.365
C 0.488 1.732 0.411
C -0.218 1.149 -0.749
O 0.379 -0.101 -0.448
H 0.781 3.225 0.251
H 2.153 2.493 -0.707
H 3.256 3.097 1.169
H 0.089 1.588 1.409
H -1.299 1.163 -0.660
H 0.099 1.525 -1.719
C -1.486 -0.932 0.945
C -0.513 -1.256 -0.173
C -1.218 -1.594 -1.471
C 0.462 -2.334 0.244
H -2.053 -1.831 1.183
H -0.958 -0.630 1.849
H -2.212 -0.168 0.668
H -1.837 -2.478 -1.328
H -1.874 -0.788 -1.800
H -0.492 -1.804 -2.254
H -0.076 -3.266 0.414
H 1.203 -2.500 -0.536
H 0.972 -2.057 1.164

Product (Å), -16 kcal/mol from the start
C 1.156 1.357 -0.062
O 2.129 1.380 0.845
C 0.180 2.517 -0.015
C -0.987 1.541 0.052
O -0.045 0.445 0.398
H 0.210 3.175 -0.876
H 1.437 0.989 -1.046
H 2.835 0.761 0.634
H 0.316 3.081 0.903
H -1.712 1.657 0.848
H -1.459 1.334 -0.901
C -1.448 -1.439 0.829
C -0.264 -1.000 -0.003
C -0.525 -1.093 -1.489
C 1.017 -1.691 0.405
H -1.655 -2.485 0.613
H -1.234 -1.339 1.890
H -2.342 -0.868 0.583
H -0.578 -2.149 -1.750
H -1.473 -0.644 -1.776
H 0.279 -0.656 -2.081
H 0.887 -2.763 0.270
H 1.857 -1.390 -0.220
H 1.247 -1.503 1.451

Changing bonds at start, saddle and product (Å; atoms numbered as listed): C1–H6 1.09, 1.23, 2.20; C3–O5 1.49, 2.03, 2.12; C1–O5 2.48, 2.94, 1.58; C3–H6 2.10, 1.53, 1.08